Easiest reactions found, calculated (electronic energies, gas phase; reactants and products apart)

Reactions of C/C(O)=C/NO.O=C1CC(S)O1
- C[C@@](O)(/C=N\O)[C@]1(O)C[C@H](S)O1: ΔE -12.3 ± 0.9 kcal/mol, barrier 31.8 ± 0.9 kcal/mol


Reactions of C=C(O)C(=C)Cl
- OC1=C(Cl)CC1: ΔE 5.8 ± 0.5 kcal/mol, barrier 42.3 ± 0.5 kcal/mol
- C=C(Cl)C(C)=O: ΔE -10.0 ± 0.4 kcal/mol, barrier 59.0 ± 0.4 kcal/mol
- C=C1CC1(O)Cl: ΔE 25.1 ± 0.4 kcal/mol, barrier 76.6 ± 0.4 kcal/mol
- C#CC(=C)O.Cl: ΔE 32.7 ± 0.4 kcal/mol, barrier 79.6 ± 0.4 kcal/mol
- C#CC(=C)Cl.O: ΔE 32.4 ± 0.4 kcal/mol, barrier 84.0 ± 0.4 kcal/mol
- C=C(O)/C=C\Cl: ΔE 0.5 ± 0.4 kcal/mol, barrier 98.3 ± 0.4 kcal/mol


Reactions of C[C@@H]1[C@H](CO)N1O
- CC(O)/N=C/CO: ΔE -46.9 ± 0.5 kcal/mol, barrier 54.9 ± 2.1 kcal/mol
- CC(/C=C/O)NO: ΔE -10.6 ± 0.5 kcal/mol, barrier 56.5 ± 0.5 kcal/mol
- C=CC(CO)NO: ΔE -5.6 ± 0.5 kcal/mol, barrier 58.2 ± 0.5 kcal/mol
- CC1=NC1CO.O: ΔE -16.8 ± 0.5 kcal/mol, barrier 65.4 ± 0.6 kcal/mol
- CC1N=C1CO.O: ΔE -11.6 ± 0.5 kcal/mol, barrier 66.4 ± 0.6 kcal/mol
- C=C1C(C)N1O.O: ΔE 22.1 ± 0.5 kcal/mol, barrier 80.8 ± 0.5 kcal/mol